Loss of methanol: 12 computed examples (electronic energies, gas phase; products apart; closed-shell steps only)

reaction energy, barrier in kcal/mol
COC(Br)/C(O)=C\S | CO.O/C(C=S)=C\Br | 12.5 ± 0.6 | 39.9 ± 0.6
COCNOC | C=NOC.CO | 7.1 ± 0.4 | 57.1 ± 0.4
C[C@H]1CP(N)[C@H](O)N1C | CC1CP(N)C=N1.CO | 18.9 ± 0.6 | 93.0 ± 0.7
CPC(CO)CS | C/P=C\CS.CO | 25.1 ± 0.5 | 79.8 ± 0.5
N=C(O)CO | CO.N=C=O | 6.7 ± 0.3 | 88.7 ± 0.3
CO[C@H]1NC[C@@]1(C)N(C)S | CN(S)C1(C)C=NC1.CO | 17.8 ± 0.7 | 62.0 ± 0.7
COC(C)(S)/C(=C\[SiH3])CO | CC(=S)/C(=C\[SiH3])CO.CO | 14.0 ± 0.7 | 39.6 ± 0.7
CC(F)C(N)(N)CO | CC(F)C(=N)N.CO | 14.8 ± 0.6 | 85.1 ± 0.6
CO[C@]1(O)N=CC[C@]1(F)CF | CO.OC1=NC=CC1(F)CF | 23.1 ± 0.8 | 58.3 ± 0.8
CO/C(O)=C1/CCN(C)S1 | CN1CCC(=C=O)S1.CO | 19.8 ± 0.7 | 45.9 ± 0.7
CO[C@]1(CF)O[C@H]1C | CC1O/C1=C/F.CO | 34.2 ± 0.6 | 84.0 ± 0.6
COCPC(C)CN | C=PC(C)CN.CO | 13.9 ± 0.6 | 54.7 ± 0.6